Isomers by computed energy, kJ/mol (gas phase, no zero-point energy; best shapes found; ±3 kJ/mol)

| isomer | energy |
|---|---|
| CC(=O)OCCS | 0 |
| CC(=O)SCCO | 19 |
| CC1(O)OCCS1 | 30 |
| CC(=S)OCCO | 77 |
| C=C(O)SCCO | 110 |

| isomer | energy |
|---|---|
| C=C(OB(O)O)SCC(=O)OC | 0 |
| COC(=O)CSC(=O)CB(O)O | 23 |
| CO/C(O)=C/SC(=O)CB(O)O | 114 |
| COC(=O)CSC1(O)CB(O)O1 | 115 |

| isomer | energy |
|---|---|
| CCP(C)SC(=O)CBr | 0 |
| CP(C)CSC(=O)CBr | 35 |
| CP(C)CSCC(=O)Br | 43 |
| CP(C)COC(=S)CBr | 97 |
| CP(C)CS/C(O)=C/Br | 102 |
| CP(C)CS/C(O)=C\Br | 113 |

| isomer | energy |
|---|---|
| CN(C)CC(=O)SCCO | 0 |
| CN(C)CC(=S)OCCO | 60 |
| CN(C)/C=C(/O)SCCO | 85 |